Isomers by computed energy, kJ/mol (electronic energies, gas phase; best shapes found; machine-learned potential, ±3 kJ/mol)

S=C1COCN1  0
S=C1CNCO1  10
SC1C=NCO1  39
C1N[C@H]2S[C@H]2O1  62
SC1=COCN1  72
SC1=CNCO1  74

CS[C@H]1C(=O)OC[C@@H]1Br  0
CSC1=C(O)OCC1Br  63
CS[C@@H](C=O)[C@@H](Br)C=O  100
CSC(=C=O)C(Br)CO  109

O=C1CC(B(O)O)CO1  0
C=C(CC(=O)O)B(O)O  16
O=CCC(C=O)B(O)O  64
OB1O[C@]2(O)C[C@H]1CO2  74
O=C=CC(CO)B(O)O  128

CC(=O)N(O)C(C)(C)CC=O  0
CC(=O)N(O)C1(C)CCOC1  20
C=CC(C)(CO)N(O)C(C)=O  55
CC(=O)[NH+]([O-])C1(C)CCOC1  125